[1,5] hydrogen shift, calculated barrier and reaction energy (gas phase, no zero-point energy; closed-shell steps only; from a machine-learned potential)

barrier, reaction energy in kJ/mol
C#CC(=C)C#CCC>>C#CC(C)=C=C=CC  288 ± 2  23 ± 1
C=C(C)/N=C(\C)OCC>>C=C(N=C(C)C)OCC  187 ± 3  37 ± 3
C=CC(=O)C1=C(OC)C1>>C=C/C(O)=C1C=C/1OC  218 ± 2  70 ± 2
C=C=C(C#CC)SN>>C#CC(=C=CC)SN  264 ± 2  13 ± 2
C=C=C=CCOC>>CC#C/C=C/OC  253 ± 1  -75 ± 1
C=C=C(C#CC)SN>>C=C=C=C(C=C)SN  263 ± 2  -25 ± 2
OCC1=CCC=C1F>>OCC1=C(F)CC=C1  141 ± 2  4 ± 2
C/C([O-])=C\C(=O)CC1CO1>>CC(=O)CC(=O)CC1[CH-]O1  214 ± 2  204 ± 2
FC1=NC1C#CC#CBr>>FC1=NC1=C=C=C=CBr  336 ± 3  36 ± 3
C/C=C(/S)N=C=CCC>>CCC#C/N=C(/S)CC  238 ± 3  14 ± 3